Computed reactant, transition state and product (gas phase, electronic energies; machine-learned potential, ±3 kJ/mol)

CN(C)OC(=C=N)/C(F)=N\N → C=NC.N=CC(=O)/C(F)=N\N

Start (Å)
C 0.686 0.265 -2.124
N -0.137 -0.639 -1.342
C 0.676 -1.551 -0.556
O -0.980 0.164 -0.459
C -0.309 0.813 0.570
C 0.144 2.045 0.379
N 0.682 3.116 0.155
C -0.227 0.168 1.880
F 0.795 0.639 2.620
N -0.944 -0.720 2.416
N -2.107 -1.129 1.793
H 1.423 0.804 -1.519
H 1.214 -0.336 -2.861
H 0.043 0.973 -2.640
H 0.035 -2.168 0.067
H 1.419 -1.040 0.067
H 1.200 -2.192 -1.263
H 0.121 3.949 0.312
H -2.333 -2.052 2.123
H -2.080 -1.076 0.782

Saddle point (Å), 91 kJ/mol above the start
C 0.608 0.218 -2.072
N -0.294 -0.755 -1.696
C 0.331 -1.746 -0.848
O -1.368 0.522 -0.132
C -0.459 0.967 0.603
C 0.371 2.006 0.123
N 0.858 3.110 -0.058
C -0.052 0.291 1.847
F 1.073 0.793 2.389
N -0.621 -0.648 2.473
N -1.812 -1.139 2.036
H 0.787 0.929 -1.148
H 1.632 -0.135 -2.232
H 0.248 0.855 -2.875
H -0.422 -2.356 -0.357
H 0.992 -1.298 -0.093
H 0.954 -2.398 -1.470
H 0.463 3.891 0.464
H -1.955 -2.067 2.391
H -2.012 -1.003 1.054

Product (Å), -179 kJ/mol from the start
C 1.419 -0.438 -1.618
N 0.810 -1.342 -0.972
C 1.509 -1.918 0.163
O -2.234 1.162 -0.569
C -1.157 1.303 -0.004
C -0.229 2.369 -0.526
N 0.930 2.700 -0.128
C -0.825 0.432 1.128
F 0.375 0.635 1.715
N -1.500 -0.536 1.606
N -2.716 -0.826 1.144
H -0.674 2.888 -1.374
H 2.420 -0.084 -1.355
H 0.936 0.009 -2.480
H 0.868 -1.856 1.040
H 2.462 -1.425 0.373
H 1.687 -2.972 -0.040
H 1.224 2.133 0.662
H -3.000 -1.754 1.390
H -2.981 -0.446 0.245

Changing bonds at start, saddle and product (Å; atoms numbered as listed): C1–H12 1.10, 1.18, 3.94; N2–O4 1.46, 2.29, 3.96; C6–H12 2.60, 1.72, 1.09


C#CC1CN=CC1(C)C → C=C=CC/N=C\C(=C)C

Start (Å)
C -0.658 2.071 -2.097
C -0.456 1.557 -1.025
C -0.202 0.944 0.270
C 1.111 1.395 0.941
N 1.529 0.277 1.794
C 0.881 -0.756 1.429
C -0.076 -0.601 0.268
C -1.410 -1.294 0.490
C 0.601 -1.139 -0.994
H -0.833 2.530 -3.039
H -1.026 1.200 0.939
H 0.987 2.297 1.537
H 1.894 1.586 0.207
H 1.055 -1.716 1.907
H -1.281 -2.375 0.555
H -1.884 -0.950 1.411
H -2.084 -1.086 -0.341
H 0.821 -2.200 -0.878
H 1.536 -0.616 -1.197
H -0.052 -1.014 -1.857

Saddle point (Å), 236 kJ/mol above the start
C -0.249 1.206 -2.157
C -0.439 1.625 -0.972
C -0.341 1.237 0.333
C 0.885 1.616 1.140
N 1.529 0.439 1.717
C 1.096 -0.653 1.235
C 0.034 -0.786 0.185
C -1.282 -1.362 0.675
C 0.441 -1.178 -1.102
H -0.269 1.580 -3.163
H -1.265 1.157 0.897
H 0.630 2.291 1.956
H 1.614 2.127 0.511
H 1.524 -1.578 1.617
H -1.183 -2.432 0.858
H -1.615 -0.894 1.599
H -2.054 -1.219 -0.082
H -0.181 -1.875 -1.650
H 1.498 -1.206 -1.336
H 0.080 0.015 -1.946

Product (Å), 98 kJ/mol from the start
C -2.337 2.142 -1.080
C -1.475 2.079 -0.098
C -0.600 2.000 0.869
C 0.725 1.304 0.713
N 0.829 0.280 1.747
C 0.907 -0.941 1.400
C 0.918 -1.509 0.022
C -0.401 -2.029 -0.468
C 2.043 -1.572 -0.692
H -2.330 2.967 -1.778
H -0.825 2.424 1.841
H 1.531 2.018 0.891
H 0.826 0.919 -0.303
H 0.929 -1.669 2.211
H -0.811 -2.762 0.228
H -1.125 -1.215 -0.539
H -0.298 -2.495 -1.446
H 2.052 -2.017 -1.678
H 2.975 -1.188 -0.306
H -3.083 1.370 -1.215

Changing bonds at start, saddle and product (Å; atoms numbered as listed): C3–C7 1.55, 2.06, 3.92; C9–H20 1.09, 1.51, 5.93; C1–H20 3.15, 1.25, 1.08


CCC(C)(O)N=O → C/C(O)=N/O.C=C (loss of ethylene)

Start (Å)
C 1.025 0.628 -1.614
C 0.313 0.912 -0.301
C -0.209 -0.347 0.394
C -0.891 -0.025 1.713
O 0.796 -1.288 0.581
N -1.299 -0.868 -0.501
O -1.074 -1.970 -0.935
H 0.356 0.178 -2.346
H 1.863 -0.046 -1.455
H 1.408 1.552 -2.043
H -0.527 1.590 -0.455
H 0.993 1.393 0.403
H -0.151 0.393 2.391
H -1.693 0.695 1.568
H -1.294 -0.934 2.154
H 0.577 -2.034 0.002

Saddle point (Å), 174 kJ/mol above the start
C 1.020 0.638 -1.652
C 0.501 1.129 -0.438
C -0.448 -0.665 0.607
C -0.956 -0.065 1.865
O 0.582 -1.501 0.716
N -1.179 -0.630 -0.503
O -0.590 -1.342 -1.453
H 0.370 -0.428 -1.793
H 2.061 0.335 -1.648
H 0.708 1.157 -2.552
H -0.332 1.814 -0.427
H 1.095 1.081 0.464
H -0.155 0.441 2.401
H -1.754 0.636 1.637
H -1.341 -0.856 2.507
H 0.611 -1.916 -0.174

Product (Å), 8 kJ/mol from the start
C 1.079 1.510 -2.814
C 0.494 2.057 -1.749
C -0.448 -1.202 1.383
C -1.219 -0.855 2.602
O -0.029 -2.475 1.313
N -0.219 -0.322 0.483
O 0.536 -0.926 -0.555
H 0.632 -0.203 -1.186
H 2.149 1.357 -2.854
H 0.504 1.210 -3.679
H -0.574 2.210 -1.705
H 1.066 2.356 -0.882
H -0.598 -0.991 3.486
H -1.551 0.176 2.542
H -2.082 -1.514 2.692
H 0.452 -2.557 0.478

Changing bonds at start, saddle and product (Å; atoms numbered as listed): C1–H8 1.09, 1.26, 2.41; C2–C3 1.53, 2.28, 4.62; O7–H8 2.94, 1.37, 0.96